Lowest calculated barriers found (gas phase, no zero-point energy; reactants and products apart; closed-shell steps only)

product, barrier, reaction energy (kcal/mol)

**COC([SiH3])P/C(C)=C/N**
CC(=C\N)/P=C/[SiH3].CO	52.6 ± 0.6	5.8 ± 0.7  (loss of methanol)
CC(=C\N)/P=C\[SiH3].CO	52.7 ± 0.6	7.5 ± 0.7  (loss of methanol)
COC([SiH3])/P=C(\C)CN	59.3 ± 0.6	7.5 ± 0.6  ([1,3] hydrogen shift)

**C/C(CCS)=C(\F)C(C)C**
C=C(C)C(F)C(C)C.C=S	42.3 ± 0.7	28.9 ± 0.7
CC(C)[C@H](F)[C@]1(C)CCS1	56.1 ± 2.1	0.5 ± 0.7
CC(C)=C=C(C)CCS.F	71.7 ± 0.7	24.9 ± 0.7  (loss of hydrogen fluoride)
C.C/C=C(F)/C(C)=C/CS	83.1 ± 0.7	17.9 ± 0.7  (loss of methane)

**C=CN1C(=O)NCC1C**
C=CN1C(O)=NCC1C	56.4 ± 0.6	17.4 ± 0.6  ([1,3] hydrogen shift)
C=CCNC(=O)/N=C/C	59.9 ± 0.6	17.7 ± 0.6
C/C=N\C(C)CN=C=O	81.7 ± 0.6	17.4 ± 0.6
C=CNC(C)CN=C=O	85.2 ± 0.6	21.2 ± 0.6
CC1CN=C2OCCN21	105.2 ± 0.6	18.7 ± 0.6
O=C1NCC2CCCN12	115.0 ± 0.7	-10.0 ± 0.6
C=CN(CC)C(=O)N=C	117.4 ± 0.6	25.6 ± 0.6

**C=NC1CC=N1.ONC/N=C\F**
ONCN1C/N=C\C/C=N\C1F	46.9 ± 0.8	-35.5 ± 0.8
C=N[C@H]1C=CN1[C@H](F)NCNO	47.1 ± 0.8	-8.0 ± 0.8  (addition)

**CN[C@H](O)C1=CS[C@@H](C)[C@@H]1N**
CN.C[C@@H]1SC=C(C=O)[C@H]1N	42.0 ± 0.8	12.1 ± 0.8  (loss of methylamine)
C/N=C/C1=CS[C@@H](C)[C@@H]1N.O	52.4 ± 0.8	6.1 ± 0.8  (loss of water)
CNC(O)C1=C[SH+]C(C)[C-]1N	65.1 ± 0.8	55.0 ± 0.8  (hydrogen shift)
C=C[C@H](N)/C(=C\S)[C@@H](O)NC	67.9 ± 0.8	25.9 ± 0.8
CNC(O)c1csc(C)c1.N	72.8 ± 0.8	-1.2 ± 0.8  (loss of ammonia)
CC/C(N)=C(\C=S)C(O)NC	73.4 ± 0.8	4.9 ± 0.8
CN[C@H](O)/C=C/S[C@@H](C)C=N	104.5 ± 0.8	21.4 ± 0.8

**C=CNN(C)C(C)CC**
CC/C(C)=N/C.CC=N	42.5 ± 0.7	-13.4 ± 0.6
C[C@H]1[C@H](C)N(C)N[C@H]1C	84.4 ± 0.7	-18.4 ± 0.6

**C#CO[SiH2]C.NOC(O)F**
C=C=O.C[SiH2]OC(F)ON	31.1 ± 0.8	-28.1 ± 0.7
C[SiH2]O/C=C/OC(F)ON	62.7 ± 0.7	-27.2 ± 0.7  (addition)

**CCC1(C)SCC/C1=N\C**
C=C.CNC1=C(C)SCC1	57.0 ± 0.7	30.7 ± 0.7  (loss of ethylene)
C=C(CC)/C(CCS)=N/C	66.2 ± 2.2	19.3 ± 0.7
C/C=C(C)/C(CCS)=N/C	69.7 ± 2.1	17.5 ± 0.7
CC/C(C)=C(\CC=S)NC	80.4 ± 2.1	23.9 ± 0.7
CC/C(C)=C(/CC=S)NC	80.9 ± 2.1	23.9 ± 0.7
C/N=C1\CCSCC1(C)C	92.9 ± 0.7	0.7 ± 0.7